Computed reactions, easiest found (gas phase, electronic energies; reactants and products apart; closed-shell steps only; machine-learned potential)

product, barrier, reaction energy (kJ/mol)

**C=CC(C)(N=C)C(N)=O**
C=N/C(C)=C\C.N=C=O	234 ± 3	48 ± 3
C=N/C(C)=C/C.N=C=O	245 ± 3	54 ± 3
C=C/C(C)=N\C.N=C=O	257 ± 3	51 ± 3
C=NC1(C)CCNC1=O	348 ± 3	-57 ± 3
C=NC1(C)CCOC1=N	365 ± 9	12 ± 3
C=CC(C)N=C.N=C=O	376 ± 3	73 ± 3

* * *

**CC1=C=C[C@@H]2S[C@H]2C1=S**
CC1=C=CC=[S+]C=C1[S-]	74 ± 3	-153 ± 3
CC1=C=CC(C=S)C1=S	127 ± 9	-65 ± 9

* * *

**C=C(NC)C(=S)NC**
C/N=C([S-])/C(C)=[NH+]\C	169 ± 2	66 ± 2
C=C(NC)/C(S)=N\C	175 ± 2	75 ± 2
C/N=C(/C)C(=S)NC	285 ± 2	6 ± 2
C=C=C(S)NC.C=N	355 ± 2	252 ± 2

* * *

**CCNC(N)=S.O=C=C1CP1**
CCNC(=N)SC(=O)C1CP1	30 ± 3	-112 ± 3
CCNC(N)SC(=O)C1=[PH]=C1	199 ± 3	36 ± 3

* * *

**C=C(NSNO)C(=C)SC**
C=C=C(C)NSNO.C=S	230 ± 3	177 ± 3
C=C1NSN(O)C1(C)SC	244 ± 3	8 ± 3
C=C1NSNOCC1SC	267 ± 3	-13 ± 3
C=C(SC)/C(C)=N\SNO	275 ± 3	-12 ± 3

* * *

**C/N=C1/C[C@]2(Cl)C[C@H]1C2**
C/N=C1/C=C(Cl)CC1C	286 ± 9	-62 ± 3
C=NC1=CCC(C)(Cl)C1	310 ± 3	-46 ± 3